Lowest calculated barriers found (gas phase, no zero-point energy; reactants and products apart; closed-shell steps only)

# CC1CCC=N1.NC1(CO)CN1
1. C[C@H]1CC[C@H](N[C@@]2(CO)CN2)N1; barrier 205 ± 4 kJ/mol, energy change -51 ± 4 kJ/mol  (addition)

---

# O=CCC[C@H]1CC[C@@H]2CC[C@H]12
1. C=CCCC(C=C)CCC=O; barrier 286 ± 9 kJ/mol, energy change 69 ± 2 kJ/mol
2. O=CCCC1C=CCCCC1; barrier 326 ± 9 kJ/mol, energy change -13 ± 2 kJ/mol

---

# CCC(C#N)CON
1. CCC(C#N)C=O.N; barrier 284 ± 2 kJ/mol, energy change -127 ± 2 kJ/mol  (loss of ammonia)
2. CCC1CONC1=N; barrier 285 ± 2 kJ/mol, energy change -6 ± 2 kJ/mol
3. C=C.N=C=CCON; barrier 304 ± 2 kJ/mol, energy change 223 ± 2 kJ/mol  (loss of ethylene)
4. CCC(=C=N)CON; barrier 381 ± 2 kJ/mol, energy change 110 ± 2 kJ/mol

---

# NC1=CCCSC1=O
1. N=C1[C@H]2CCS[C@@]12O; barrier 224 ± 2 kJ/mol, energy change 190 ± 2 kJ/mol
2. NC1=C([O-])[S+]=CCC1; barrier 269 ± 2 kJ/mol, energy change 177 ± 9 kJ/mol  (hydrogen shift)
3. N=C1CCCSC1=O; barrier 289 ± 2 kJ/mol, energy change 11 ± 2 kJ/mol  ([1,3] hydrogen shift)
4. C=CC(N)=C=O.C=S; barrier 293 ± 3 kJ/mol, energy change 279 ± 2 kJ/mol  (retro-[4+2] cycloaddition)
5. N/C(C=O)=C/CC=S; barrier 318 ± 2 kJ/mol, energy change 125 ± 2 kJ/mol
6. C=C/C=C(/N)C(=O)S; barrier 337 ± 2 kJ/mol, energy change 89 ± 2 kJ/mol
7. C=C/C=C(/N)C(O)=S; barrier 356 ± 2 kJ/mol, energy change 86 ± 2 kJ/mol
8. NC1=CCC(S)C1=O; barrier 418 ± 9 kJ/mol, energy change 13 ± 2 kJ/mol